Partners for CN(C)/C=C/[N+](=O)[O-]: lowest computed barriers found (gas phase, no zero-point energy; reactants and products apart; closed-shell steps only)

- hydrogen cyanide → CN(C)C1C=[N+]([O-])OC=N1 (barrier 27.3 ± 0.7 kcal/mol, reaction energy -0.2 ± 0.7 kcal/mol)
- silane → CN(C)C/C=[N+](/[O-])O[SiH3] (barrier 27.5 ± 0.7 kcal/mol, reaction energy -29.3 ± 0.6 kcal/mol)
- trimethylphosphine → CN(C)/C=C/N=O.CP(C)(C)=O (barrier 35.4 ± 2.2 kcal/mol, reaction energy -46.2 ± 0.8 kcal/mol)
- methanol → COC(/C=[N+](\[O-])O)N(C)C (barrier 48.1 ± 0.8 kcal/mol, reaction energy 1.0 ± 0.7 kcal/mol)
- boron trifluoride → CN(C)/C=C(/[N+](=O)O)[B-](F)(F)F (barrier 52.9 ± 0.8 kcal/mol, reaction energy 2.8 ± 0.9 kcal/mol)
- ethanol → CCO/C=C/N(C)C.O=NO (barrier 67.0 ± 0.8 kcal/mol, reaction energy 7.8 ± 0.8 kcal/mol)